Isomers by computed energy, kcal/mol (gas phase, no zero-point energy; best shapes found; ±0.6 kcal/mol)

CCC1=C(F)CCCC1  0
CC[C@@H]1CC=C[C@]1(C)F  2
C=CCC/C(F)=C/CC  23
C=CCC(CC)C(=C)F  24

CCCSCC(=O)NP  0
CCCSCC(=N)OP  14
CCCSC/C(O)=N\P  14
CCCS/C=C(/O)NP  21
CCCSCC1(O)NP1  31